Calculated relative energies of isomers, eV (electronic energies, gas phase; best shapes found; machine-learned potential, ±0.03 eV)

CC(N)CC(=O)NCF  0.00
CC(N)C/C(O)=N\CF  0.72
CC(N)/C=C(\O)NCF  0.84